Isomers, calculated energies in kcal/mol (electronic energies, gas phase; best shapes found; ±0.6 kcal/mol)

isomer,energy
CS(=O)(=O)CC(F)(F)F,0.0
CS(=O)(=O)C(F)(F)CF,19.4
CS(=O)(O)=CC(F)(F)F,40.2
C=S(=O)(O)CC(F)(F)F,46.1
C=S(C)(=O)OC(F)(F)F,47.5